Addition, calculated reaction energy (gas phase, no zero-point energy; relative to separate molecules; closed-shell steps only; ±0.8 kcal/mol)

reaction energy in kcal/mol
CC(O)SCl.CCCC=C=O → CCCCC(=O)OC(C)SCl: -39.0
CC1=CCC1Cl.CN(N)C=C=S → CN(N)[C@H](C=S)[C@@]1(C)C=C[C@H]1Cl: -22.4
C/C=C\C(N)=O.O=C1[C@H]2C[C@@]12F → C=C[C@H](C(N)=O)[C@@]1(O)[C@H]2C[C@]21F: -11.3
C=C(N)S.S=C1CC=NN1 → NC(S)CSc1ccn[nH]1: -26.9
C=CCC(=N)N.O=C1[SiH2]C1F → N=C(N)CCCOC1=C(F)[SiH2]1: -22.1
C=CSCCN.PCC1N=NO1 → CC(SCCN)N1N=C(CP)O1: -19.9
NBC/C=C\S.NCC(S)CN → NBCCC(S)C(S)(CN)CN: -20.3
C=C=C(Br)OC.ClNC1CO1 → C=C([C@H](Br)OC)N(Cl)[C@H]1CO1: -36.4
N=C1CC(=O)N1.NS[SiH2]O → N=C1C[C@H](O[Si@H](O)SN)N1: -32.8
C=C=C(C)PC.N=C(Cl)C1CN1 → CP/C(C)=C(\C)N/C(Cl)=C1\CN1: -13.6
C=CC(=O)PF.CC1=NC/1=N\CF → CC1=NC/1=N\C(F)C/C=C(\O)PF: -22.5
CC(=O)[SiH3].O=c1ccsn1O → C=C([SiH3])OC1CSN(O)C1=O: +2.4
CC#CC1[BH2-][OH+]1.CC1=C(F)OC1 → C=C=C([C@H]1[BH2-][OH+]1)[C@]1(C)CO[C@H]1F: -30.9
CS/C=C(\N)Br.O=C1CNN1S → CS[C@H](O[C@@H]1CNN1S)C(=N)Br: +8.7
C/C(O)=C1\CP1.O=NC=C=CF → CC(=O)C1(/C(=C\F)CN=O)CP1: -62.1
C=COCCP.PC1CO1 → C[C@H](OCCP)P[C@@H]1CO1: -23.7
CS/C=C(\N)Br.O=C1CNN1S → CSCC(N)(Br)OC1=CNN1S: +14.8
CC(=N)C(=S)S.Clc1nc[nH]n1 → C/C(=N\C1(Cl)N=CNN1)C(=S)S: +10.8
C=C1C(=O)C1P.CC1=C(O)NN1 → C=C1[C@H](P)[C@@]1(O)[C@@]1(C)NNC1=O: -55.0
CCCC=N.S=C1CC=CS1 → CCCCNC1C=CC(=S)S1: -17.9
C/C=C\C(N)=O.O=C1[C@H]2C[C@@]12F → C/C=C\C(=N)O[C@@]1(O)[C@H]2C[C@]21F: +1.8
C=C(N)S.S=C1CC=NN1 → CC(N)(S)Sc1ccn[nH]1: -30.8
BrC#CC1CC1.CC(C)NC=O → CC(C)NC(O)C(Br)=C=C1CC1: +4.2
CNC(O)C=S.NS/C(N)=C/O → CN[C@H](C=S)O[C@H](O)[C@@H](N)SN: -12.3
C/C=C(/O)S.NC1=CCN1 → C/C=C(\S)OC1(N)CCN1: -24.2